Computed reactant, transition state and product (gas phase, electronic energies; from a machine-learned potential, ±0.6 kcal/mol)

CSCC(=O)F.[C-]#N → C#N.CS/C=C(\[O-])F (hydrogen transfer between molecules)

Reactant (Å):
C 0.5 0.2 -1.1
C -0.7 1.2 -1.4
O -1.1 2.1 -0.8
F -1.2 0.8 -2.6
S 1.5 0.8 0.2
C 0.5 0.5 1.6
H 0.0 -0.8 -0.8
H 1.0 0.0 -2.0
H 1.1 0.6 2.5
H -0.3 1.2 1.7
H 0.1 -0.6 1.6
C -0.7 -2.5 0.2
N -1.0 -3.5 0.7

Transition state (Å), 8.1 kcal/mol above it:
C 0.4 0.2 -1.0
C -0.6 1.1 -1.3
O -1.2 2.0 -0.7
F -1.2 0.8 -2.6
S 1.5 0.7 0.3
C 0.5 0.4 1.7
H -0.2 -1.0 -0.6
H 1.0 -0.1 -1.9
H 1.1 0.7 2.6
H -0.4 1.1 1.7
H 0.2 -0.6 1.8
C -0.6 -2.2 -0.2
N -0.9 -3.3 0.2

Product (Å), at 1.1 kcal/mol:
C 0.7 0.4 -1.0
C -0.4 1.2 -1.4
O -1.0 2.1 -0.9
F -1.0 0.6 -2.5
S 1.7 0.9 0.3
C 0.9 0.2 1.7
H -0.8 -1.0 -0.5
H 1.1 -0.3 -1.7
H 1.5 0.5 2.6
H -0.1 0.6 1.8
H 0.9 -0.9 1.7
C -1.5 -1.8 -0.2
N -2.2 -2.7 0.1

Changing bonds at start, saddle and product (Å; atoms numbered as listed): C1-H7 1.11, 1.43, 2.22; H7-C12 2.13, 1.38, 1.09


C=C(C)CC(=O)F.[Br-] → C=C(C)/C=C(\O)F.[Br-] (hydrogen shift, carried by another molecule)

Reactant (Å):
C -0.6 0.1 -0.7
C -2.0 0.4 -0.6
O -2.7 0.6 0.4
F -2.6 0.3 -1.8
C 0.2 -0.3 0.5
C 1.7 -0.6 0.2
C -0.3 -0.4 1.7
H -0.1 1.0 -1.2
H -0.4 -0.7 -1.5
H 2.2 -0.8 1.1
H 1.8 -1.4 -0.5
H 2.1 0.3 -0.3
H -1.3 -0.2 2.0
H 0.4 -0.7 2.6
Br 1.7 2.5 -2.0

Transition state (Å), 31.5 kcal/mol above it:
C -0.6 -0.3 -0.8
C -1.8 0.4 -0.8
O -2.3 1.0 0.1
F -2.5 0.3 -2.0
C 0.3 -0.5 0.3
C 1.6 -1.2 0.0
C 0.1 -0.0 1.6
H -0.3 2.1 -0.3
H -0.3 -0.8 -1.7
H 2.2 -1.3 0.9
H 1.3 -2.2 -0.4
H 2.1 -0.7 -0.7
H -0.8 0.5 1.8
H 0.8 -0.2 2.3
Br 0.4 3.3 -0.5

Product (Å), at 14.6 kcal/mol:
C -0.5 -0.4 -0.9
C -1.6 0.3 -0.9
O -2.1 1.2 -0.1
F -2.5 0.1 -2.0
C 0.5 -0.5 0.2
C 1.6 -1.4 -0.1
C 0.4 0.2 1.4
H -1.5 2.0 0.1
H -0.4 -1.1 -1.7
H 2.3 -1.4 0.8
H 1.3 -2.4 -0.3
H 2.2 -1.0 -0.9
H -0.4 0.8 1.6
H 1.2 0.0 2.1
Br -0.4 3.7 0.5

Bond lengths, start to saddle to product (Å; atoms in order): C1-H8 1.11, 2.49, 2.77; O3-H8 3.01, 2.34, 1.02